Calculated reactions, lowest barriers found (gas phase, electronic energies; relative to the pair in contact; ±2 kJ/mol)

Start: C=C/C=C\C#N.[C-]#N

| product | barrier (kJ/mol) | reaction energy (kJ/mol) |
|---|---|---|
| N#C[CH-]/C=C/CC#N | 55 | -43 |